Computed activation energies (gas phase, no zero-point energy; closed-shell steps only; ±0.6 kcal/mol)

Reactant: NC1CCC(Cl)=C1CF
Product: FCC1=C(Cl)CC=C1.N
Barrier: 70.5 kcal/mol

Reactant: NC1CCC(Cl)=C1CF
Product: N=CCC/C(Cl)=C/CF
Barrier: 79.1 kcal/mol

Reactant: NC1CCC(Cl)=C1CF
Product: FC[C@@]12N[C@@H]1CC[C@H]2Cl
Barrier: 80.7 kcal/mol

Reactant: NC1CCC(Cl)=C1CF
Product: CC/C(Cl)=C(\C=N)CF
Barrier: 101.8 kcal/mol